Calculated relative energies of isomers, eV (electronic energies, gas phase; best shapes found; from a machine-learned potential, ±0.014 eV)

| isomer | energy |
|---|---|
| CC1(C)[C@@H](C=O)[C@H]1O | 0.00 |
| C=C(C)C1(CO)CO1 | 0.71 |
| CC1(C)[C@H](O)[C@]12CO2 | 1.55 |
| CC1(C)C(O)=C1CO | 1.63 |